[R]C=CC(C)=O with methanethiol (addition): calculated barriers for 7 substituents R (gas phase, electronic energies; relative to separate molecules; lowest routes found; from a machine-learned potential)

R = tert-butyl: CC(=O)/C=C/C(C)(C)C.CS → CSC(CC(C)=O)C(C)(C)C

barrier, kcal/mol
CC(=O)/C=C/CF.CS → CSC(CF)CC(C)=O: 37.6 ± 0.6
CC(=O)/C=C/C(C)(C)C.CS → CSC(CC(C)=O)C(C)(C)C: 39.9 ± 0.8
CC(=O)/C=C/B(O)O.CS → CSC(CC(C)=O)B(O)O: 41.8 ± 0.7
CC(=O)/C=C/NC(C)=O.CS → CSC(CC(C)=O)NC(C)=O: 42.1 ± 0.8
CC(=O)/C=C/Cl.CS → CSC(Cl)CC(C)=O: 42.5 ± 0.6
CC(=O)/C=C/c1ccc(C#N)cc1.CS → CSC(CC(C)=O)c1ccc(C#N)cc1: 43.5 ± 2.3
CC(=O)/C=C/c1ccc(C)cc1.CS → CSC(CC(C)=O)c1ccc(C)cc1: 44.2 ± 1.0